Loss of water, calculated (gas phase, no zero-point energy; products apart; closed-shell steps only; from a machine-learned potential)

reaction energy, barrier in kcal/mol
C=C(CCC)C(N)(O)CN → C=C(CCC)C(=N)CN.O: 10.5 ± 0.7, 53.8 ± 0.7
C=C[C@@H]([C@@H](C)O)N(C)C → C=C/C(=C/C)N(C)C.O: 12.5 ± 0.6, 74.2 ± 0.6
CCC#CCCN(O)P → CCC#CCCN=P.O: -22.3 ± 0.6, 49.9 ± 0.6
CCC(C)(O)C(=O)ON → C/C=C(\C)C(=O)ON.O: 13.0 ± 0.6, 75.2 ± 0.6
CCC(C)C(O)(O)CO → CCC(C)C(=O)CO.O: 7.9 ± 0.4, 43.8 ± 0.4
C/C(C=N)=C/C(O)S → C/C(C=N)=C/C=S.O: 5.8 ± 0.6, 39.7 ± 0.6
CC(C)[C@@](N)(O)[C@H](C)O → CC(C)C(=N)C(C)O.O: 11.9 ± 0.6, 59.1 ± 0.6
CN1CCC(O)(P)C1=N → CN1CCC(=P)C1=N.O: 10.5 ± 0.6, 48.5 ± 0.6
CC1C[BH-]2[SH+]C21O → CC1CBC1=S.O: 19.1 ± 0.5, 38.8 ± 0.5
N=C1OCN[C@@H](N)[C@@]1(O)NO → N=C1OCNC(N)/C1=N/O.O: 3.3 ± 0.8, 58.9 ± 0.8